Isomers, calculated energies in kcal/mol (gas phase, electronic energies; best shapes found; machine-learned potential, ±0.7 kcal/mol)

CC(C)(CCl)CC(=S)CO < CC(C)(C)C(Cl)C(=S)CO < CC1(C)C[C@](S)(CO)[C@@H]1Cl
0.0, 2.3, 3.2